Easiest reactions found, calculated (gas phase, no zero-point energy; products apart; ±0.5 kcal/mol)

From CCC(=O)/C(C)=C(/C)O

| product | barrier (kcal/mol) | reaction energy (kcal/mol) |
|---|---|---|
| CC/C(O)=C(\C)C(C)=O | 4 | 0 |
| CC.CC(=O)C(C)=C=O | 64 | 23 |
| C=C.CC(=C=O)C(C)O | 82 | 48 |
| C/C(O)=C(\C)C=O.C=C | 91 | 31 |

From C#CC1(C)C=CS1

| product | barrier (kcal/mol) | reaction energy (kcal/mol) |
|---|---|---|
| C#C/C(C)=C/C=S | 25 | -9 |
| C#C/C(C)=C\C=S | 26 | -11 |